Computed activation energies (gas phase, no zero-point energy; relative to separate molecules; closed-shell steps only)

From C/C=N/Cl
* CC#N.Cl, Ea = 222 ± 8 kJ/mol  (loss of hydrogen chloride)
* C=CNCl, Ea = 275 ± 1 kJ/mol  ([1,3] hydrogen shift)
* C/N=C/Cl, Ea = 321 ± 1 kJ/mol

---

From C=C(S)CC(=S)C(C)=O
* CC1(O)CC(=S)CC1=S, Ea = 128 ± 3 kJ/mol
* C=C1C/C(=C(/C)O)SS1, Ea = 148 ± 3 kJ/mol
* C=C1CC(C(C)=O)SS1, Ea = 199 ± 3 kJ/mol
* C=C1OC(C)(S)CC1=S, Ea = 226 ± 3 kJ/mol

---

From C=C(O)/C=C(\C)C(C)(C)F
* C=C(/C=C(\C)O)C(C)(C)F, Ea = 159 ± 3 kJ/mol  ([1,5] hydrogen shift)
* C=C(O)/C=C(\C)C(=C)C.F, Ea = 235 ± 3 kJ/mol  (loss of hydrogen fluoride)
* C=C1O[C@H]1[C@@H](C)C(C)(C)F, Ea = 300 ± 3 kJ/mol
* C#C/C=C(\C)C(C)(C)F.O, Ea = 350 ± 3 kJ/mol  (loss of water)
* C=C=C=C(C)C(C)(C)F.O, Ea = 367 ± 3 kJ/mol  (loss of water)
* CC(C)(F)C1C=C(O)CC1, Ea = 443 ± 9 kJ/mol

---

From C=NN1C=CCC1=C=NC
* C/N=C1\CN=[N+]2C=CC[C-]12, Ea = 53 ± 3 kJ/mol  (ring closure (ring of 5))
* C#N.C/N=C/C1=NC=CC1, Ea = 124 ± 3 kJ/mol  (loss of hydrogen cyanide)
* C=[N+]1[C-]=C2CC=CN2NC1, Ea = 292 ± 3 kJ/mol

---

From C/N=C(\C(C)C)C(N)NC
* C/N=C\C(=N\C)C(C)C.N, Ea = 238 ± 3 kJ/mol  (loss of ammonia)

---

From CC1=C[C@H]2N[C@@]12S
* Cc1cc[nH]c1S, Ea = 108 ± 9 kJ/mol  (ring opening)
* CC1=CC(N)C1=S, Ea = 137 ± 2 kJ/mol
* CC1(S)C=CC1=N, Ea = 166 ± 9 kJ/mol
* CC1=CCNC1=S, Ea = 199 ± 2 kJ/mol
* CC1C=CNC1=S, Ea = 210 ± 2 kJ/mol

---

From C[C@H]1[C@@H](C)[C@@]1(N)OC#N
* C[C@H]1C(=N)[C@H]1C.N=C=O, Ea = 79 ± 3 kJ/mol  (loss of isocyanic acid)
* C[C@@H](C#N)[C@H](C)C(N)=O, Ea = 245 ± 3 kJ/mol
* C#N.C=CC(C)C(N)=O, Ea = 263 ± 3 kJ/mol  (loss of hydrogen cyanide)

---

From CC(=O)Oc1c[nH+]c(C)o1
* CC(=O)OC1=[O+]C(C)=NC1, Ea = 265 ± 3 kJ/mol  ([1,2] hydrogen shift)
* CC(=[OH+])Oc1cnc(C)o1, Ea = 314 ± 3 kJ/mol  (hydrogen shift)
* C=C1NCC(OC(C)=O)=[O+]1, Ea = 401 ± 3 kJ/mol  ([1,4] hydrogen shift)

---

From N=C/C=C(\F)N(N)C(N)CO
* N=CC/C(F)=N\N.N=CCO, Ea = 170 ± 3 kJ/mol
* N=C/C=C(\F)NN.N=CCO, Ea = 220 ± 3 kJ/mol
* N=CC[C@]1(F)OC[C@H](N)N1N, Ea = 252 ± 3 kJ/mol
* C=C(N)N(N)/C(F)=C/C=N.O, Ea = 344 ± 3 kJ/mol  (loss of water)

---

From C[Si@H]1C[C@](F)(P)[C@@]1(C)S
* C/C(S)=C(/P)C[SiH](C)F, Ea = 156 ± 3 kJ/mol
* C[C@@H]1[C@@](F)(P)C[Si@]1(C)S, Ea = 281 ± 3 kJ/mol
* C=C1[Si@@H](C)C[C@]1(F)P.S, Ea = 282 ± 3 kJ/mol  (loss of hydrogen sulfide)
* C[SiH](C)C(C)(S)C(F)=P, Ea = 353 ± 3 kJ/mol

---

From C1CSCNO1.CO/C=C\CP
* CO[C@H](CCP)[C@@H]1CONCS1, Ea = 400 ± 4 kJ/mol  (addition)

---

From C=NC(F)C(C)(C)Br
* Br.C=NC(F)=C(C)C, Ea = 230 ± 2 kJ/mol  (loss of hydrogen bromide)
* Br.C=NC(F)C(=C)C, Ea = 232 ± 2 kJ/mol  (loss of hydrogen bromide)
* C/N=C\F.C=C(C)Br, Ea = 253 ± 2 kJ/mol
* CC(C)(Br)/C=N/CF, Ea = 256 ± 2 kJ/mol  ([1,3] shift of a group)
* C/N=C/F.C=C(C)Br, Ea = 265 ± 2 kJ/mol
* C=N[C@H](F)[C@H](C)CBr, Ea = 287 ± 2 kJ/mol
* C=NC(C)(C)C(F)Br, Ea = 294 ± 3 kJ/mol